Computed reactions, easiest found (gas phase, no zero-point energy; reactants and products apart)

{"reactant": "C/C=C(/C)C(=O)OCCl", "reactions_kj_mol": [{"product": "C=C/C(C)=C(\\O)OCCl", "reaction_energy": 106, "barrier": 176, "error": 3, "type": "[1,5] hydrogen shift"}, {"product": "C=O.CC(=C=O)C(C)Cl", "reaction_energy": 136, "barrier": 219, "error": 3, "type": "loss of formaldehyde"}, {"product": "CCC(C)=C=O.O=CCl", "reaction_energy": 99, "barrier": 243, "error": 3}, {"product": "C=C[C@@]1(C)O[C@@H]1OCCl", "reaction_energy": 149, "barrier": 361, "error": 3}]}

---

{"reactant": "B[C@@H]1N[C@@H](CC=O)[C@H]1C", "reactions_kj_mol": [{"product": "C[C@H]1[BH2-]C=[NH+][C@H]1CC=O", "reaction_energy": -101, "barrier": 64, "error": 3, "type": "[1,2] shift of a group"}, {"product": "B/C=C/C.N=CCC=O", "reaction_energy": 31, "barrier": 231, "error": 9, "type": "retro-[2+2] cycloaddition"}, {"product": "B[C@@H]1N[C@@H](OC=C)[C@H]1C", "reaction_energy": 52, "barrier": 267, "error": 3, "type": "[1,3] shift of a group"}]}

---

{"reactant": "C=CC1NSC=C1Br", "reactions_kj_mol": [{"product": "C=C/C=C(/Br)[CH-][S+]=N", "reaction_energy": 87, "barrier": 182, "error": 3, "type": "ring opening"}, {"product": "C=C[C@@H]1N=[S+][CH-][C@H]1Br", "reaction_energy": 59, "barrier": 236, "error": 2, "type": "hydrogen shift"}, {"product": "C=C[C@@H]1N[C@]1(Br)C=S", "reaction_energy": 69, "barrier": 245, "error": 9, "type": "[1,3] shift of a group"}, {"product": "C=C[C@@H]1N[C@@]1(Br)C=S", "reaction_energy": 71, "barrier": 247, "error": 9, "type": "[1,3] shift of a group"}, {"product": "BrC1=CSNC12CC2", "reaction_energy": 15, "barrier": 271, "error": 3}, {"product": "C=CC(=N)C(Br)C=S", "reaction_energy": -9, "barrier": 301, "error": 9}, {"product": "BrC1=CNSC1.C#C", "reaction_energy": 167, "barrier": 325, "error": 2, "type": "loss of acetylene"}]}

---

{"reactant": "OC1CC(F)=NN1", "reactions_kj_mol": [{"product": "N/N=C(/F)CC=O", "reaction_energy": 34, "barrier": 164, "error": 2}, {"product": "Fc1cc[nH]n1.O", "reaction_energy": -36, "barrier": 219, "error": 2, "type": "loss of water"}, {"product": "C=C(F)[N-]/[NH+]=C\\O", "reaction_energy": 119, "barrier": 234, "error": 2, "type": "ring opening"}, {"product": "C=C(F)[N-]/[NH+]=C/O", "reaction_energy": 166, "barrier": 235, "error": 2, "type": "ring opening"}, {"product": "OC1C=C(F)[N-][NH2+]1", "reaction_energy": 132, "barrier": 243, "error": 2, "type": "hydrogen shift"}, {"product": "FC1=NN=CC1.O", "reaction_energy": 50, "barrier": 245, "error": 2, "type": "loss of water"}, {"product": "C=C(F)NNC=O", "reaction_energy": 26, "barrier": 294, "error": 2}]}

---

{"reactant": "CCCC1=CN1.COc1onnc1N", "reactions_kj_mol": [{"product": "CCC[C@@]12N[C@@H]1N1N=C(N)[C@@]2(OC)O1", "reaction_energy": -134, "barrier": 49, "error": 4, "type": "[4+2] cycloaddition"}, {"product": "CCC[C@@]1([C@@]2(N)N=NO[C@@H]2OC)C=N1", "reaction_energy": -179, "barrier": 131, "error": 4, "type": "addition"}]}

---

{"reactant": "BCCC(/C=C\\CBr)N=C", "reactions_kj_mol": [{"product": "C=N[C@@H]1CCB[C@@H](CBr)C1", "reaction_energy": -112, "barrier": 26, "error": 3}, {"product": "BC=C.C=N/C=C/CCBr", "reaction_energy": 96, "barrier": 207, "error": 3}, {"product": "BCC/C=C/CCBr.C#N", "reaction_energy": 29, "barrier": 210, "error": 3, "type": "loss of hydrogen cyanide"}, {"product": "B[C@@H]1C[C@H](N=C)C[C@H]1CBr", "reaction_energy": -50, "barrier": 331, "error": 3}, {"product": "BCC/C(=C\\CCBr)N=C", "reaction_energy": 9, "barrier": 371, "error": 3, "type": "[1,3] hydrogen shift"}]}